Calculated barriers (gas phase, electronic energies; relative to the pair in contact; from a machine-learned potential)

C=C[O-].CC#CCC=O
→ C=CO.CC#C/C=C\[O-]: barrier 5.0 ± 0.4 kcal/mol
→ C=CO/C(C)=[C-]\CC=O: barrier 21.5 ± 0.4 kcal/mol

---

C=CCC(C)=O.CC(=O)[O-]
→ C=C/C=C(/C)[O-].CC(=O)O: barrier 11.5 ± 0.4 kcal/mol

---

CC(=O)[O-].O=CCCF
→ CC(=O)O.[O-]/C=C\CF: barrier 11.7 ± 0.6 kcal/mol

---

C#CC(C)=O.CC(=O)[O-]
→ C#CC(=C)[O-].CC(=O)O: barrier 10.3 ± 0.4 kcal/mol
→ [CH-]=C(OC(C)=O)C(C)=O: barrier 20.3 ± 0.4 kcal/mol

---

CC(=O)[O-].O=CCc1ccc(F)cc1
→ CC(=O)O.[O-]/C=C\c1ccc(F)cc1: barrier 8.9 ± 1.0 kcal/mol

---

CC(=O)[O-].CS(=O)CC=O
→ CC(=O)O.CS(=O)/C=C/[O-]: barrier 8.2 ± 0.7 kcal/mol
→ C=C([O-])OC(O)CS(C)=O: barrier 31.3 ± 0.7 kcal/mol
→ C=C[O-].CC(=O)OS(C)=O: barrier 49.2 ± 0.7 kcal/mol
→ CC(=O)OCC=O.CS[O-]: barrier 61.8 ± 0.7 kcal/mol
→ COC(C)=O.O=CCS[O-]: barrier 64.9 ± 0.7 kcal/mol

---

CC#[O+].CC(=O)c1ccc(F)cc1
→ CC(=O)C1=C[C@H]2C(F)=C[C@@H]1[O+]=C2C: barrier 18.4 ± 0.9 kcal/mol

---

CC#[O+].CC(=O)C(=O)O
→ CC(=O)OC(=[OH+])C(C)=O: barrier 8.1 ± 0.4 kcal/mol
→ C=C(OC(C)=[OH+])C(=O)O: barrier 24.7 ± 0.4 kcal/mol
→ CC(=O)C(=O)OC(C)=[OH+]: barrier 46.5 ± 0.4 kcal/mol